Calculated barriers (electronic energies, gas phase; relative to separate molecules; ±0.5 kcal/mol)

CC(=O)O/C=C/O.F

| product | barrier (kcal/mol) | kind |
|---|---|---|
| CC(O)(F)O/C=C/O | 36.2 | addition |
| CC(=O)OCC(O)F | 39.3 | addition |
| CC(=O)OC(F)CO | 51.0 | addition |


F.O/C=C\C(F)F

| product | barrier (kcal/mol) | kind |
|---|---|---|
| OC(F)CC(F)F | 39.7 | addition |
| OCC(F)C(F)F | 61.1 | addition |


C=C(C)/C=C/O.F

| product | barrier (kcal/mol) | kind |
|---|---|---|
| C=C(C)CC(O)F | 40.6 | addition |
| CC(C)(F)/C=C/O | 40.8 | addition |
| CC(/C=C/O)CF | 54.8 | addition |
| C=C(C)C(F)CO | 55.2 | addition |
| C/C(=C/CO)CF | 60.6 | addition |
| C/C(=C\CO)CF | 70.1 | addition |


CC(C)/C=C/O.F

| product | barrier (kcal/mol) | kind |
|---|---|---|
| CC(C)CC(O)F | 37.5 | addition |
| CC(C)/C=C(/O)F.[H][H] | 93.2 |  |
| CC(C)/C(F)=C/O.[H][H] | 97.7 |  |


F.O/C=C/CCO

| product | barrier (kcal/mol) | kind |
|---|---|---|
| OCCCC(O)F | 38.7 | addition |
| OCCC(F)CO | 51.2 | addition |


F.O/C=C\Cl

| product | barrier (kcal/mol) | kind |
|---|---|---|
| OC(F)CCl | 40.3 | addition |
| OCC(F)Cl | 60.9 | addition |
| F/C=C\Cl.O | 63.7 |  |
| Cl.O/C=C\F | 66.6 |  |